Easiest computed reactions found for C=CCN=C=S, by partner (gas phase, no zero-point energy; relative to separate molecules; from a machine-learned potential, ±3 kJ/mol)

- diazomethane → S=C=NCC1CCN=N1 (barrier 60 kJ/mol, reaction energy -165 kJ/mol)
- boron trifluoride → C=CCN(B(F)F)C(F)=S (barrier 100 kJ/mol, reaction energy +37 kJ/mol)
- N,N-dimethylvinylamine → C=C/C=N\C(=S)C(C)N(C)C (barrier 132 kJ/mol, reaction energy -40 kJ/mol)
- ethanol → C=CC/N=C(/S)OCC (barrier 156 kJ/mol, reaction energy -6 kJ/mol)
- hydrogen fluoride → C=CCNC(F)=S (barrier 160 kJ/mol, reaction energy -33 kJ/mol)
- formic acid → O=COCCCN=C=S (barrier 164 kJ/mol, reaction energy -66 kJ/mol)
- phosphine → CC(P)CN=C=S (barrier 194 kJ/mol, reaction energy -112 kJ/mol)